Isomers by computed energy, kcal/mol (gas phase, no zero-point energy; best shapes found; ±0.8 kcal/mol)

| isomer | energy |
|---|---|
| CC(=O)CCC(Cl)C(C)(C)C | 0.0 |
| CC(=O)CCC(C)C(C)(C)Cl | 0.1 |
| C[C@H]1CC[C@H](Cl)C(C)(C)CO1 | 7.6 |
| C/C(O)=C\CC(Cl)C(C)(C)C | 11.8 |
| C=C(O)CCC(Cl)C(C)(C)C | 13.4 |

| isomer | energy |
|---|---|
| CO[C@]1(C)NC(=O)[C@H](O)S1 | 0.0 |
| COC1(C)NC(=O)OCS1 | 2.5 |
| COC(=O)/N=C(/C)SCO | 9.4 |
| COC(C)(N=C=O)SCO | 15.1 |

| isomer | energy |
|---|---|
| C=CC(F)(Cl)/C(C)=C(/C)C#N | 0.0 |
| C=C/N=C1\C(C)=C(C)C1(F)Cl | 16.0 |
| C=CN=C=C(C)/C(C)=C(/F)Cl | 28.5 |
| C=C(C1=NC1C)/C(C)=C(/F)Cl | 34.8 |
| C=C1N=C1/C(C)=C(/C)C(F)Cl | 38.2 |

| isomer | energy |
|---|---|
| CC(C(=O)Cl)C(C)(C)F | 0.0 |
| CC(=O)C(Cl)C(C)(C)F | 6.8 |
| C/C(O)=C(\Cl)C(C)(C)F | 15.1 |
| C=C(O)C(Cl)C(C)(C)F | 18.6 |